Loss of hydrogen cyanide, calculated (electronic energies, gas phase; products apart; closed-shell steps only; machine-learned potential, ±0.6 kcal/mol)

(reaction energy, barrier; kcal/mol)
- CC(C=N)COC(O)=S → C#N.CCCOC(=O)S: 3.7, 83.5
- CC(Br)(C=N)PO → C#N.CC(Br)PO: 10.4, 98.7
- N#CC(O)C1=NCC1 → C#N.O/C=C1/CC=N1: 25.2, 77.4
- C=NC(C)(C)/C(S)=N/N → C#N.CC(C)=C(S)NN: 16.9, 53.5
- CC(C=N)COC(O)=S → C#N.CCCOC(O)=S: 9.0, 102.2
- C=NC(N)C#COC → C#N.COC=C=CN: -9.2, 34.3
- S=C1CC=NN1 → C#N.N=C1CS1: 27.5, 68.0
- C=NC(O)(F)C1=C(F)C(=C)C1 → C#N.C=C1C/C(=C(\O)F)C1F: 11.3, 50.3
- N=CNC1=CCCCO1 → C#N.N=C1CCCCO1: 8.1, 39.9
- C=NN(SC(C)CC)C(F)=S → C#N.CCC(C)S/N=C(/F)S: -11.2, 35.7